Isomers by computed energy, kJ/mol (electronic energies, gas phase; best shapes found; from a machine-learned potential, ±3 kJ/mol)

| isomer | energy |
|---|---|
| CN1CC[C@@]2(C)C[C@@H]1NO2 | 0 |
| CC1=CC(NO)N(C)CC1 | 44 |
| CNCC/C(C)=C\C=N/O | 61 |
| CNCC/C(C)=C\C=N\O | 62 |
| C[C@@H]1CCN(C)[C@H]2NO[C@@H]12 | 88 |